Calculated reactions, lowest barriers found (gas phase, electronic energies; reactants and products apart; closed-shell steps only; from a machine-learned potential)

reaction, reaction energy, barrier (kJ/mol)
C=C(CC)N1CN1 -> CC/C(C)=N/C=N | -182 ± 2 | 144 ± 9
C=C(CC)N1CN1 -> C=[NH+][N-]C(=C)CC | 2 ± 2 | 157 ± 2
C=C(CC)N1CN1 -> C=C(CC)NC=N | -185 ± 2 | 163 ± 2
O=C1[C@@H](Br)OC[C@H]1O -> O=CC(=O)C(O)CBr | 3 ± 2 | 229 ± 3
O=C1[C@@H](Br)OC[C@H]1O -> O[C@@]12O[C@@H]1CO[C@@H]2Br | 84 ± 2 | 241 ± 2
O=C1[C@@H](Br)OC[C@H]1O -> [O-]C1=C(O)C[OH+]C1Br | 292 ± 2 | 317 ± 2
O=C1[C@@H](Br)OC[C@H]1O -> O.O=C1C=COC1Br | 20 ± 2 | 319 ± 2
O=C1[C@@H](Br)OC[C@H]1O -> OC1=C(O)C(Br)OC1 | 17 ± 2 | 353 ± 2
O=C1[C@@H](Br)OC[C@H]1O -> O=C1COC(Br)C1=O.[H][H] | 130 ± 2 | 410 ± 2
ClC1=C2SC12 -> S=C1C=C1Cl | -147 ± 1 | 135 ± 9
CNC(C)(O)Br.O=C=C1SC1F -> CN(C(=O)[C@H]1S[C@@H]1F)[C@](C)(O)Br | -212 ± 4 | 118 ± 4
CNC(C)(O)Br.O=C=C1SC1F -> CN[C@](O)(Br)C[C@@]1(C=O)S[C@H]1F | -134 ± 4 | 238 ± 4
OC1=C(Cl)N2CC12 -> O[C@]12C[C@H]1N=C2Cl | -25 ± 2 | 95 ± 2
OC1=C(Cl)N2CC12 -> OC1=CCN=C1Cl | -239 ± 2 | 115 ± 9
OC1=C(Cl)N2CC12 -> O=C=C(Cl)N1CC1 | -32 ± 2 | 321 ± 2
CCNC(C)(N)NC -> CC/N=C(/C)NC.N | 38 ± 2 | 217 ± 2
CCNC(C)(N)NC -> CCN/C(C)=N/C.N | 19 ± 2 | 223 ± 2
CCNC(C)(N)NC -> CC/N=C(\C)NC.N | 18 ± 2 | 255 ± 2
CCNC(C)(N)NC -> C=C(N)NC.CCN | 70 ± 2 | 310 ± 2
CCNC(C)(N)NC -> C=C(NC)NCC.N | 53 ± 2 | 314 ± 2
CCC(=C=CO)C(C)O -> CC/C(=C\C=O)C(C)O | -93 ± 2 | 202 ± 2
CCC(=C=CO)C(C)O -> CC/C(=C/C=O)C(C)O | -87 ± 2 | 212 ± 2
CCC(=C=CO)C(C)O -> C=C.CC(O)C#CCO | 136 ± 2 | 266 ± 2
CCC(=C=CO)C(C)O -> CCC1=C[C@H](O)O[C@@H]1C | -123 ± 2 | 339 ± 2
CCC(=C=CO)C(C)O -> CC.CC(O)C#CC=O | 80 ± 2 | 361 ± 2
CCC(=C=CO)C(C)O -> CC=O.CCC=C=CO | 69 ± 2 | 372 ± 2
C#CC(C=O)C(C)C -> CC(C)c1ccoc1 | -138 ± 1 | 238 ± 1
C#CC(C=O)C(C)C -> C=C=CC=O.C=CC | 86 ± 1 | 240 ± 1
C#CC(C=O)C(C)C -> CC(C)C1=C=COC1 | 139 ± 1 | 255 ± 1
C#CC(C=O)C(C)C -> C#C/C(=C/O)C(C)C | 15 ± 1 | 290 ± 1
C#CC(C=O)C(C)C -> C#CC=C(C)C.C=O | 100 ± 1 | 293 ± 1